Calculated relative energies of isomers, kcal/mol (gas phase, no zero-point energy; best shapes found; machine-learned potential, ±0.7 kcal/mol)

isomer,energy
C/N=C(\C=N)C(C)C,0.0
CN(C)C1=CNCC1,2.9
C/C=C(\C=N)N(C)C,7.5
CC1NC=C1N(C)C,24.5

isomer,energy
C[C@@H]1C[C@]2(N)OCOC2=NN1,0.0
C=CCC(=N)C(NN)OC=O,12.7
C=CC[C@]1(N)OCO[C@H]1N=N,24.5
C=CCC(=N)OCO/C=[NH+]\[NH-],52.7